Isomers by computed energy, kJ/mol (electronic energies, gas phase; best shapes found; ±2 kJ/mol)

O=CCC1N=C1C=O < [C-]#[N+]C(C=O)OC=C < [C-]#[N+]/C(=C\O)OC=C < C=COC1(C=O)C=N1 < O=CCO/C=C1C=N/1 < O=CCN1C=C1C=O
0, 16, 24, 52, 133, 157